Lowest calculated barriers found (gas phase, no zero-point energy; relative to separate molecules)

**C=CSCCS.Cc1ccc(O)o1**

| product | reaction energy (kcal/mol) | barrier (kcal/mol) | kind |
|---|---|---|---|
| CC1=C[C@@H]([C@@H](C)SCCS)C(=O)O1 | -37.0 ± 0.9 | 20.8 ± 0.9 | addition |
| CC1=CC(CCSCCS)C(=O)O1 | -37.0 ± 0.9 | 25.1 ± 0.9 | addition |

**C=N[C@]1(C(=C)C)[C@@H]2CC[C@@H]21**

| product | reaction energy (kcal/mol) | barrier (kcal/mol) | kind |
|---|---|---|---|
| C=C(C)/C(=N/C)C1C=CC1 | -5.8 ± 0.7 | 43.6 ± 0.7 |  |
| C=NC1(C(=C)C)C=CCC1 | -29.4 ± 0.7 | 66.8 ± 2.1 |  |

**Cl/C=C/[C@@]12C[C@H]1O2**

| product | reaction energy (kcal/mol) | barrier (kcal/mol) | kind |
|---|---|---|---|
| C=C(C=O)/C=C/Cl | -57.0 ± 0.5 | 19.2 ± 0.5 |  |

**O=C=C=NC1CO1**

| product | reaction energy (kcal/mol) | barrier (kcal/mol) | kind |
|---|---|---|---|
| N#CC(=O)CC=O | -63.8 ± 0.5 | 29.9 ± 0.6 |  |
| C=COC(=O)C#N | -62.6 ± 0.5 | 30.7 ± 0.6 |  |
| O=C=C1COC=N1 | -51.4 ± 0.5 | 39.3 ± 2.1 | [1,3] shift of a group |